Lowest calculated barriers found (gas phase, no zero-point energy; reactants and products apart; closed-shell steps only; machine-learned potential)

reaction, barrier, reaction energy (kcal/mol)
C[C@@H](C=S)OC#C[C@H]1CN1 -> C/C=C/SC(=C=O)C1CN1 | 11.4 ± 0.7 | -38.6 ± 0.7
C[C@@H](C=S)OC#C[C@H]1CN1 -> C=CC=S.O=C=CC1CN1 | 29.4 ± 0.7 | -17.0 ± 0.7
C[C@@H](C=S)OC#C[C@H]1CN1 -> CC(C=S)OC=C=CC=N | 77.4 ± 0.8 | -24.7 ± 0.7
CN(C)/C(=N/O)[C@@H]1C[C@@H]1[SiH3] -> CN(C)/C(=C\CC[SiH3])N=O | 55.0 ± 0.7 | 14.9 ± 2.1
CN(C)/C(=N/O)[C@@H]1C[C@@H]1[SiH3] -> CC([SiH3])/C=C(/N=O)N(C)C | 58.2 ± 0.7 | 12.3 ± 2.1
CC(O)/C=C\N.CSC(C)=C=N -> CC(=C=N)SC[C@@H](N)C[C@@H](C)O | 62.7 ± 0.8 | -21.3 ± 0.8
CC(O)/C=C\N.CSC(C)=C=N -> CSC(=C=N)C[C@@H](N)C[C@@H](C)O | 72.6 ± 0.8 | -21.7 ± 0.8
O=C1C[C@@H]2C[C@@H]2CC1=O -> CC1=CCC(=O)C(=O)C1 | 69.3 ± 2.0 | -9.8 ± 0.4
O=C1C[C@@H]2C[C@@H]2CC1=O -> O=C1C[C@@H]2C[C@@H]2C=C1O | 69.4 ± 0.4 | -5.7 ± 0.4
O=C1C[C@@H]2C[C@@H]2CC1=O -> C=C1CCC(=O)C(=O)C1 | 72.1 ± 2.1 | -7.9 ± 0.4
O=C1C[C@@H]2C[C@@H]2CC1=O -> CC1C=CC(=O)C(=O)C1 | 74.2 ± 2.0 | -11.8 ± 0.4
O=C1C[C@@H]2C[C@@H]2CC1=O -> O=C1C[C@@H]2[C@@H]3C[C@@]1(O)[C@H]23 | 84.3 ± 2.0 | 10.8 ± 0.4